Calculated reactions, lowest barriers found (gas phase, no zero-point energy; reactants and products apart; machine-learned potential, ±0.7 kcal/mol)

C[C@]1([SiH3])C[C@@H](O)N1O
1. CC1=NC(O)C1.O[SiH3]; ΔE = -44.3 kcal/mol; barrier 36.0 kcal/mol
2. C[C@@H]1C[C@@H](O)N(O)[SiH2]1; ΔE = -35.5 kcal/mol; barrier 55.3 kcal/mol
3. CC1([SiH3])CC(O)=N1.O; ΔE = -29.5 kcal/mol; barrier 62.0 kcal/mol  (loss of water)

BrC1=CNOC1.O=CCBr
1. O[C@H](CBr)[C@]1(Br)C=NOC1; ΔE = -36.5 kcal/mol; barrier 19.0 kcal/mol  (addition)
2. Br/C=C/O[C@H]1NOC[C@@H]1Br; ΔE = -12.7 kcal/mol; barrier 31.2 kcal/mol  (addition)
3. BrCCOC1NOC=C1Br; ΔE = -14.8 kcal/mol; barrier 34.7 kcal/mol  (addition)
4. Br/C=C\OC1(Br)CNOC1; ΔE = -11.3 kcal/mol; barrier 41.3 kcal/mol  (addition)